Substituent effects on [R]C=C with dimethylborane (addition), calculated (electronic energies, gas phase; relative to separate molecules; lowest routes found; ±0.4 kcal/mol)

R = methyl: C=CC.CBC → CCCB(C)C

| R | barrier relative to R = H (kcal/mol) | reaction energy (kcal/mol) |
|---|---|---|
| methyl | -1.2 | -32.5 |
| H | 0.0 | -35.1 |
| chloromethyl | +0.2 | -34.3 |
| difluoromethyl | +2.1 | -36.2 |
| bromo | +3.4 | -37.1 |
(R = H: 1.4 kcal/mol)